Easiest reactions found, calculated (electronic energies, gas phase; relative to separate molecules; ±0.6 kcal/mol)

product, barrier, reaction energy (kcal/mol)

# C=CC=C.S=C=S
S=C1CC=CCS1	31	-13  ([4+2] cycloaddition)
C=C=CCC(=S)S	51	18  (addition)
C=CC1CSC1=S	52	0  ([2+2] cycloaddition)
C=C=CCSC=S	57	20  (addition)
# C=C/C=C/OC.S=C=S
COC1C=CCSC1=S	31	-8  ([4+2] cycloaddition)
COC=C=CCC(=S)S	45	22  (addition)
COC=C=CCSC=S	59	25  (addition)
C=C=CC(OC)C(=S)S	59	23  (addition)
C=CC(C=O)C(=S)SC	72	-10